Calculated reaction path (electronic energies, gas phase; from a machine-learned potential, ±0.5 kcal/mol)

C[Si](C)(C)/C=C/O → C[Si](C)(C)CC=O ([1,3] hydrogen shift)

19
reactant, positions in Å
C 0.36 -0.22 -1.36
C 1.43 0.47 -1.77
O 2.00 0.42 -3.01
Si -0.33 -0.09 0.35
C -2.10 0.51 0.27
C -0.31 -1.77 1.17
C 0.70 1.11 1.35
H -0.11 -0.89 -2.08
H 1.97 1.16 -1.14
H 1.51 -0.21 -3.55
H -2.72 -0.17 -0.32
H -2.16 1.50 -0.19
H -2.54 0.57 1.27
H -0.74 -1.73 2.17
H -0.88 -2.49 0.59
H 0.72 -2.14 1.26
H 1.73 0.77 1.45
H 0.28 1.22 2.35
H 0.71 2.11 0.89

19
transition state, 60.1 kcal/mol above the reactant
C 0.39 -0.13 -1.42
C 1.19 0.88 -1.99
O 2.02 0.41 -2.84
Si -0.28 -0.13 0.31
C -2.02 0.56 0.38
C -0.30 -1.89 0.94
C 0.84 0.92 1.38
H -0.22 -0.61 -2.19
H 1.22 1.95 -1.78
H 1.51 -0.64 -2.28
H -2.70 -0.02 -0.25
H -2.05 1.60 0.03
H -2.41 0.55 1.40
H -0.71 -1.94 1.95
H -0.92 -2.52 0.30
H 0.70 -2.31 0.95
H 1.86 0.54 1.37
H 0.50 0.94 2.41
H 0.87 1.96 1.03

19
product, -7.8 kcal/mol relative to the reactant
C 0.42 -0.31 -1.53
C 0.58 1.05 -2.11
O 1.61 1.68 -2.11
Si -0.11 -0.19 0.29
C -1.63 0.89 0.41
C -0.50 -1.92 0.89
C 1.29 0.55 1.26
H -0.34 -0.87 -2.07
H -0.34 1.50 -2.54
H 1.37 -0.84 -1.56
H -2.45 0.49 -0.19
H -1.42 1.90 0.08
H -1.98 0.94 1.44
H -0.80 -1.91 1.93
H -1.31 -2.36 0.31
H 0.37 -2.57 0.80
H 2.17 -0.09 1.22
H 1.01 0.68 2.31
H 1.57 1.52 0.86

Bond lengths, start to saddle to product (Å; atoms in order): O3–H10 0.96, 1.30, 2.59; C1–H10 2.47, 1.50, 1.09


NCC/C(O)=C/Br → C=C(O)CBr.C=N

15
reactant, positions in Å
N -0.92 1.82 0.00
C 0.50 1.52 0.02
C 0.88 0.15 0.61
C 0.32 -0.98 -0.19
O 0.84 -1.04 -1.44
C -0.62 -1.80 0.27
Br -1.32 -3.17 -0.82
H -1.42 1.13 -0.54
H -1.30 1.77 0.94
H 1.01 2.29 0.59
H 0.87 1.57 -1.01
H 1.97 0.05 0.63
H 0.52 0.08 1.63
H 0.43 -1.78 -1.90
H -1.03 -1.75 1.26

15
transition state, 50.3 kcal/mol above the reactant
N -1.18 1.34 -0.10
C 0.13 1.62 -0.09
C 1.21 0.07 0.65
C 0.63 -0.92 -0.11
O 1.19 -1.22 -1.29
C -0.74 -1.23 0.16
Br -1.57 -2.51 -1.01
H -1.22 -0.04 -0.08
H -1.60 1.60 0.80
H 0.53 2.32 0.64
H 0.62 1.63 -1.06
H 2.24 0.34 0.44
H 0.90 0.15 1.68
H 0.60 -1.82 -1.77
H -0.99 -1.45 1.19

15
product, +20.2 kcal/mol relative to the reactant
N -1.29 1.93 -0.26
C -0.15 2.38 -0.60
C 1.61 -1.09 1.13
C 0.71 -1.08 0.14
O 1.08 -0.74 -1.13
C -0.74 -1.31 0.37
Br -1.41 -2.69 -0.86
H -1.32 -0.42 0.14
H -1.93 2.70 -0.06
H 0.08 3.45 -0.67
H 0.63 1.68 -0.84
H 2.65 -0.86 0.93
H 1.30 -1.32 2.13
H 0.44 -1.11 -1.74
H -0.93 -1.67 1.37

Bond lengths, start to saddle to product (Å; atoms in order): N1–H8 1.01, 1.39, 2.39; C2–C3 1.54, 2.03, 4.26; C6–H8 3.14, 1.30, 1.09